Easiest reactions found, calculated (electronic energies, gas phase; reactants and products apart; closed-shell steps only)

Reactant: CN[C@]12OC=CN=C1[C@H]2C
Product: C/C=C1\[N-]C=CO\C1=[NH+]/C
Barrier: 7.2 ± 0.7 kcal/mol
Reaction energy: -22.5 ± 0.7 kcal/mol

Reactant: CN[C@]12OC=CN=C1[C@H]2C
Product: CNC1=C(/N=C\C=O)C1C
Barrier: 23.0 ± 0.7 kcal/mol
Reaction energy: 1.0 ± 0.7 kcal/mol

---

Reactant: N#C/C(Br)=C/F.OC1=CC=NC1
Product: N#C[C@]1(Br)[C@@H](F)[C@]2(O)C=CN1C2
Barrier: 24.6 ± 0.8 kcal/mol
Reaction energy: -8.8 ± 0.8 kcal/mol

Reactant: N#C/C(Br)=C/F.OC1=CC=NC1
Product: O[C@]12CN=C[C@H]1[C@H](F)C(Br)=C=N2
Barrier: 31.7 ± 0.8 kcal/mol
Reaction energy: 14.4 ± 0.9 kcal/mol

Reactant: N#C/C(Br)=C/F.OC1=CC=NC1
Product: N=C(/C(Br)=C/F)C1C=C(O)C=N1
Barrier: 34.2 ± 0.8 kcal/mol
Reaction energy: -11.4 ± 0.8 kcal/mol

Reactant: N#C/C(Br)=C/F.OC1=CC=NC1
Product: N#C[C@](Br)(CF)[C@@H]1C=NCC1=O
Barrier: 35.4 ± 0.8 kcal/mol
Reaction energy: -30.4 ± 0.8 kcal/mol

Reactant: N#C/C(Br)=C/F.OC1=CC=NC1
Product: OC12C=CN(C1)N=C2/C(Br)=C/F
Barrier: 40.4 ± 0.9 kcal/mol
Reaction energy: 27.2 ± 0.8 kcal/mol

Reactant: N#C/C(Br)=C/F.OC1=CC=NC1
Product: O=C1CN=CC1/N=C/C(Br)=C/F
Barrier: 42.9 ± 0.8 kcal/mol
Reaction energy: -9.4 ± 0.8 kcal/mol

---

Reactant: CSC(C)C(F)=C=S
Product: C/C=C(/F)C=S.C=S
Barrier: 38.7 ± 2.1 kcal/mol
Reaction energy: 14.9 ± 0.6 kcal/mol

Reactant: CSC(C)C(F)=C=S
Product: CS[C@H]1C[C@@]1(F)C=S
Barrier: 48.0 ± 2.1 kcal/mol
Reaction energy: -1.3 ± 0.6 kcal/mol

Reactant: CSC(C)C(F)=C=S
Product: C[C@H]1SC(=S)[C@@]1(C)F
Barrier: 64.1 ± 0.6 kcal/mol
Reaction energy: -29.9 ± 0.6 kcal/mol

Reactant: CSC(C)C(F)=C=S
Product: C=CSC.FC#CS
Barrier: 65.0 ± 0.6 kcal/mol
Reaction energy: 48.8 ± 0.6 kcal/mol

Reactant: CSC(C)C(F)=C=S
Product: CSC(C)=C=C=S.F
Barrier: 71.7 ± 0.6 kcal/mol
Reaction energy: 5.8 ± 0.6 kcal/mol

---

Reactant: CCC(C)C(=O)NC
Product: CCC(C)/C(O)=N\C
Barrier: 45.5 ± 0.6 kcal/mol
Reaction energy: 14.2 ± 0.6 kcal/mol

Reactant: CCC(C)C(=O)NC
Product: CC/C(C)=C(\O)NC
Barrier: 71.3 ± 0.6 kcal/mol
Reaction energy: 26.9 ± 0.6 kcal/mol

Reactant: CCC(C)C(=O)NC
Product: CC/C(C)=C(/O)NC
Barrier: 72.6 ± 0.6 kcal/mol
Reaction energy: 27.4 ± 0.6 kcal/mol

Reactant: CCC(C)C(=O)NC
Product: CCC(C)=C=O.CN
Barrier: 78.5 ± 0.6 kcal/mol
Reaction energy: 44.4 ± 0.6 kcal/mol

Reactant: CCC(C)C(=O)NC
Product: CCCC.CN=C=O
Barrier: 87.0 ± 0.6 kcal/mol
Reaction energy: 19.6 ± 0.6 kcal/mol

---

Reactant: CCNCCCN(C)OC
Product: C=C.CON(C)CCCN
Barrier: 76.1 ± 0.7 kcal/mol
Reaction energy: 21.3 ± 0.7 kcal/mol

---

Reactant: CCNC(C)CN(C)O
Product: C=NCC(C)NCC.O
Barrier: 65.1 ± 0.6 kcal/mol
Reaction energy: -19.5 ± 0.6 kcal/mol

Reactant: CCNC(C)CN(C)O
Product: CCNC(C)N(C)CO
Barrier: 80.8 ± 2.1 kcal/mol
Reaction energy: -26.9 ± 0.6 kcal/mol

Reactant: CCNC(C)CN(C)O
Product: CCNC(C)C.CN=O
Barrier: 106.6 ± 0.6 kcal/mol
Reaction energy: 23.1 ± 0.6 kcal/mol

---

Reactant: C=C(/C=C\C)OC=O
Product: C/C=C\C(C)=O.[C-]#[O+]
Barrier: 41.7 ± 0.3 kcal/mol
Reaction energy: -6.9 ± 0.3 kcal/mol

---

Reactant: C[C@]1(O)N[C@@H]1S
Product: CC(N)(O)C=S
Barrier: 33.9 ± 0.4 kcal/mol
Reaction energy: -14.6 ± 0.4 kcal/mol

Reactant: C[C@]1(O)N[C@@H]1S
Product: CC(=O)C(N)S
Barrier: 42.0 ± 0.4 kcal/mol
Reaction energy: -22.7 ± 0.4 kcal/mol

Reactant: C[C@]1(O)N[C@@H]1S
Product: CC(O)(S)C=N
Barrier: 46.7 ± 0.4 kcal/mol
Reaction energy: -13.8 ± 0.4 kcal/mol

Reactant: C[C@]1(O)N[C@@H]1S
Product: CC(=O)NCS
Barrier: 46.8 ± 0.5 kcal/mol
Reaction energy: -33.8 ± 0.4 kcal/mol

Reactant: C[C@]1(O)N[C@@H]1S
Product: C[C-](O)/[NH+]=C\S
Barrier: 51.0 ± 0.5 kcal/mol
Reaction energy: 18.2 ± 0.4 kcal/mol

Reactant: C[C@]1(O)N[C@@H]1S
Product: CC1=NC1S.O
Barrier: 64.1 ± 0.4 kcal/mol
Reaction energy: 19.4 ± 0.4 kcal/mol

Reactant: C[C@]1(O)N[C@@H]1S
Product: CC1(O)C=N1.S
Barrier: 68.9 ± 0.4 kcal/mol
Reaction energy: 27.7 ± 0.4 kcal/mol